[1,2] hydrogen shift, calculated (gas phase, no zero-point energy; closed-shell steps only)

barrier, reaction energy in eV
- CCSCN=O → CCS/C=[NH+]/[O-]: 2.23 ± 0.02, -0.20 ± 0.02
- CS/C=C\Cl → CS[C]CCl: 2.76 ± 0.02, 1.81 ± 0.02
- C=CCC(C)/N=N/C(C)=N\C → C=CCC(C)/N=N/[C-](C)[NH+]=C: 3.11 ± 0.04, 0.79 ± 0.04
- C=C[C@H](N=N)[C@@H](C)O → C=C[C-]([NH+]=N)C(C)O: 2.49 ± 0.02, 0.37 ± 0.02
- N/N=C\C1CNCS1 → NN[C]C1CNCS1: 3.35 ± 0.02, 1.45 ± 0.02
- CC1=C(S)[C@H](C)N[C@H](C)S1 → CC1=[S+][C@@H](C)N[C@@H](C)[C@H]1[S-]: 2.04 ± 0.03, 1.77 ± 0.09
- NC(O)C[BH2-]N1C=[NH+]NC1 → NC(O)C[BH2-]N1C=N[NH2+]C1: 2.35 ± 0.03, 0.52 ± 0.03
- CN(C)/C=C\Cl → CN(C)[C]CCl: 2.52 ± 0.02, 1.23 ± 0.02
- C=C1OC(C)PN=C1C#N → C=C1OC(C)P=[NH+][C-]1C#N: 2.11 ± 0.03, 0.29 ± 0.03
- C[C@H](/C=N\N)[C@@H](C)N(C)N → C[C@H]([C]NN)[C@@H](C)N(C)N: 3.58 ± 0.03, 1.72 ± 0.03